Hydrogen shift, calculated (gas phase, electronic energies; closed-shell steps only; from a machine-learned potential, ±0.03 eV)

(barrier, reaction energy; eV)
- CN1N[C@@H]2C(=S)[C@H]1C[C@@H]2N → C[N+]1=N[C@@H]2[C@@H]([S-])[C@H]1C[C@@H]2N: 2.36, +0.67
- CC1(C)OCC1C#N → CC1(C)[OH+]C[C-]1C#N: 3.54, +3.11
- CCN1CNC=CC1=O → CC[NH+]1CN=CC=C1[O-]: 2.37, +1.08
- OCC1COCN1 → OCC1[CH-]OC[NH2+]1: 3.84, +2.91
- O=C1NNCCC1F → [O-]C1=C(F)CCN[NH2+]1: 3.38, +1.91
- CN1CNPC1 → C[NH+]1CN[P-]C1: 2.30, +1.67
- C[C@@H]1CC[C@@H](C)N1CS → CC1[CH-]CC(C)[NH+]1CS: 3.30, +3.13
- CN1SCC(=S)C1(C)C → C[NH+]1SC=C([S-])C1(C)C: 2.05, +0.96
- CCN1CNC=CC1=O → CCN1C=[NH+]CC=C1[O-]: 3.14, +1.10